Computed reactions, easiest found (gas phase, electronic energies; products apart; closed-shell steps only; machine-learned potential)

Start: N[C@@H]1C[C@@H](S)S[C@H]1O

| product | barrier (kcal/mol) | reaction energy (kcal/mol) |
|---|---|---|
| N[C@H](CC=S)[C@H](O)S | 44 ± 1 | 19 ± 1 |
| NC(C=O)CC(S)S | 48 ± 1 | 10 ± 1 |

* * *

Start: N#CC#CCOc1ccccc1

| product | barrier (kcal/mol) | reaction energy (kcal/mol) |
|---|---|---|
| C=C=C(C#N)C1C=CC=CC1=O | 39 ± 1 | 7 ± 1 |

* * *

Start: B/C=C(\C)C(Cl)C=C

| product | barrier (kcal/mol) | reaction energy (kcal/mol) |
|---|---|---|
| B=C[C@]1(C)[C@H](C)[C@@H]1Cl | 59 ± 1 | 25 ± 1 |
| B/C=C(\C)C=C=C.Cl | 64 ± 2 | 23 ± 1 |
| B[C@@H]1CC[C@H](Cl)C1=C | 66 ± 2 | -13 ± 1 |
| B[C@@H]1CC[C@@H](Cl)C1=C | 67 ± 2 | -15 ± 1 |
| BC=C=C.C/C=C/Cl | 71 ± 1 | 33 ± 1 |
| BC/C(C)=C\Cl.C#C | 73 ± 1 | 42 ± 1 |

* * *

Start: CCC(=S)C(=S)[SiH2]C

| product | barrier (kcal/mol) | reaction energy (kcal/mol) |
|---|---|---|
| CC/C(S)=C1\S[SiH]1C | 35 ± 2 | -14 ± 1 |
| CCC1=C([S-])[SiH](C)[SH+]1 | 44 ± 1 | 10 ± 1 |
| CCC1=C(S)[SiH](C)S1 | 47 ± 2 | -28 ± 1 |
| CCC(=S)[C@@H]1S[Si@@H]1C | 48 ± 1 | -21 ± 1 |

* * *

Start: C=C1C(=O)C=C1C(C)(N)N

| product | barrier (kcal/mol) | reaction energy (kcal/mol) |
|---|---|---|
| C=C=C(C=C=O)C(C)(N)N | 39 ± 1 | 11 ± 1 |
| C=C1C(=O)C=C1C(C)=N.N | 57 ± 1 | 11 ± 1 |
| C=C1C=CC1=O.CC(=N)N | 66 ± 1 | 13 ± 1 |
| C=C1C(=O)C(N)/C1=C(/C)N | 68 ± 1 | -6 ± 1 |
| C=C(N)C1=CC(=O)C1=C.N | 71 ± 1 | 13 ± 1 |
| C=C1C(=O)CC12CC2(N)N | 84 ± 2 | 9 ± 1 |

* * *

Start: C=C1CC1/C(C)=C\S

| product | barrier (kcal/mol) | reaction energy (kcal/mol) |
|---|---|---|
| C=C(C)/C=C(\C)C=S | 36 ± 1 | -25 ± 1 |
| C=CC/C=C(\C)C=S | 42 ± 1 | -21 ± 1 |

* * *

Start: C=C(F)C(=C)OCC

| product | barrier (kcal/mol) | reaction energy (kcal/mol) |
|---|---|---|
| C=C.C=C(F)C(C)=O | 49 ± 1 | 9 ± 1 |
| CCOC1=C(F)CC1 | 49 ± 1 | 10 ± 1 |
| C=C=C(C)F.CC=O | 68 ± 1 | 25 ± 1 |
| C=C.C=C(O)C(=C)F | 70 ± 1 | 19 ± 1 |
| C/C(F)=C1/CCCO1 | 70 ± 2 | -14 ± 1 |

* * *

Start: CC[SiH](C)NCC=O

| product | barrier (kcal/mol) | reaction energy (kcal/mol) |
|---|---|---|
| CC[Si]1(C)NCCO1 | 50 ± 1 | -38 ± 1 |
| CC[Si@@H](C)N1C[C@H]1O | 59 ± 1 | 19 ± 1 |
| CC[Si@@H]1NC[C@@H](C)O1 | 60 ± 1 | -30 ± 1 |
| CC[SiH](C)N/C=C/O | 69 ± 1 | 8 ± 1 |
| C=CO.CC[Si](C)=N | 75 ± 1 | 42 ± 1 |
| C=N[SiH](C)CC.[C-]#[O+].[H][H] | 76 ± 1 | 37 ± 1 |
| C=C=O.CC[SiH](C)N | 85 ± 1 | 13 ± 1 |